Calculated relative energies of isomers, kcal/mol (electronic energies, gas phase; best shapes found; ±0.6 kcal/mol)

isomer,energy
COC(F)(F)/C(C)=N\N,0.0
CC1(NN)COC1(F)F,6.2
C=C(NN)C(F)(F)OC,8.4

isomer,energy
CC(O)C1=NCOC1,0.0
CCC1=[N+]([O-])COC1,38.2
C/C=C1/COCN1O,45.6